Computed reactant, transition state and product (gas phase, no zero-point energy; machine-learned potential, ±2 kJ/mol)

CS/C=C(/N)C=O → CS[C@H]1C(=N)[C@@H]1O

Start (Å)
C -0.7 0.3 -2.5
S 0.8 0.0 -1.6
C 0.2 0.6 -0.0
C 0.4 0.0 1.1
N 0.2 0.6 2.4
C 0.9 -1.4 1.2
O 1.0 -1.9 2.3
H -1.1 1.3 -2.4
H -1.5 -0.5 -2.2
H -0.5 0.1 -3.6
H -0.2 1.6 -0.0
H -0.5 1.4 2.4
H 0.1 -0.1 3.1
H 1.1 -1.9 0.3

Saddle point (Å), 197 kJ/mol above the start
C -0.9 0.2 -2.2
S 0.9 0.3 -1.7
C 0.7 0.8 -0.0
C -0.1 0.0 0.9
N -0.9 0.3 1.9
C 0.9 -1.0 1.0
O 1.3 -1.4 2.2
H -1.3 1.2 -2.1
H -1.4 -0.5 -1.5
H -0.9 -0.2 -3.2
H 1.1 1.7 0.3
H -1.2 1.3 1.8
H 0.7 -1.0 2.9
H 1.3 -1.5 0.2

Product (Å), 153 kJ/mol from the start
C -0.8 0.7 -2.1
S 0.8 -0.0 -1.6
C 0.8 0.3 0.1
C -0.3 -0.3 1.0
N -1.4 -0.3 1.5
C 1.1 -0.9 1.0
O 1.8 -0.7 2.2
H -0.8 1.8 -1.9
H -1.6 0.2 -1.6
H -0.9 0.5 -3.2
H 1.2 1.2 0.4
H -2.0 0.4 1.1
H 1.3 -0.9 2.9
H 1.3 -1.8 0.5

Changing bonds at start, saddle and product (Å; atoms numbered as listed): N5-H13 1.01, 2.25, 3.19; C3-C6 2.48, 2.04, 1.55; O7-H13 2.25, 0.97, 0.96